Loss of methylamine, calculated (gas phase, electronic energies; products apart; closed-shell steps only; machine-learned potential)

(barrier, reaction energy; kcal/mol)
CC#CCC(S)CN>>CC#CCC=S.CN  77.2 ± 0.6  27.0 ± 0.6
NCC(O)CF>>CN.O=CCF  97.1 ± 0.4  21.6 ± 0.4
CC(CN)CCO>>C=CCCO.CN  86.0 ± 2.1  27.3 ± 0.5
NCC(O)C1CC1>>CN.O=CC1CC1  95.8 ± 0.5  14.6 ± 0.5
CCC(CN)CC(N)=O>>C/C=C\CC(N)=O.CN  89.0 ± 2.1  27.6 ± 0.6
C=C(C)CC(CN)OC>>C=C(C)/C=C\OC.CN  83.2 ± 2.1  22.0 ± 0.6